Calculated reactions (gas phase, no zero-point energy; reactants and products apart)

reactant: O=[C:2]=[N:1]CCO.[BrH:3]
product: O=[C:2]([NH:1]CCO)[Br:3]
bonds: broken Br3–H4; formed N1–H4, C2–Br3
barrier: 16.9 ± 0.5 kcal/mol
reaction energy: -16.8 ± 0.5 kcal/mol

reactant: OCCN=[C:1]=[O:2].[BrH:3]
product: OCC/N=[C:1](/[OH:2])[Br:3]
bonds: broken Br3–H4; formed C1–Br3, O2–H4
barrier: 23.8 ± 0.5 kcal/mol
reaction energy: 1.0 ± 0.5 kcal/mol


reactant: O=[C:2]=[N:1]CCl.[BrH:3]
product: O=[C:2]([NH:1]CCl)[Br:3]
bonds: broken Br3–H4; formed N1–H4, C2–Br3
barrier: 20.3 ± 0.4 kcal/mol
reaction energy: -17.3 ± 0.5 kcal/mol

reactant: ClCN=[C:1]=[O:2].[BrH:3]
product: ClC/N=[C:1](/[OH:2])[Br:3]
bonds: broken Br3–H4; formed C1–Br3, O2–H4
barrier: 26.9 ± 0.4 kcal/mol
reaction energy: 0.8 ± 0.5 kcal/mol

reactant: O=[C:2]=N[CH2:1][Cl:3].[BrH:4]
product: O=[C:2](N=[CH2:1])[Br:4].[ClH:3]
bonds: broken C1–Cl3, Br4–H5; formed C2–Br4, Cl3–H5
barrier: 27.1 ± 0.5 kcal/mol
reaction energy: 10.4 ± 0.5 kcal/mol

reactant: O=C=[N:2][CH2:1]Cl.[BrH:3]
product: Cl[CH2:1][Br:3].O=C=[NH:2]
bonds: broken C1–N2, Br3–H4; formed C1–Br3, N2–H4
barrier: 58.3 ± 0.4 kcal/mol
reaction energy: -0.9 ± 0.4 kcal/mol


reactant: O=[C:2]=[N:1]CC(F)F.[BrH:3]
product: O=[C:2]([NH:1]CC(F)F)[Br:3]
bonds: broken Br3–H4; formed N1–H4, C2–Br3
barrier: 20.6 ± 0.6 kcal/mol
reaction energy: -16.9 ± 0.6 kcal/mol

reactant: FC(F)CN=[C:1]=[O:2].[BrH:3]
product: FC(F)C/N=[C:1](/[OH:2])[Br:3]
bonds: broken Br3–H4; formed C1–Br3, O2–H4
barrier: 25.1 ± 0.6 kcal/mol
reaction energy: 0.7 ± 0.6 kcal/mol


reactant: C[N:1]=[C:2]=O.[BrH:3]
product: C[NH:1][C:2](=O)[Br:3]
bonds: broken Br3–H4; formed N1–H4, C2–Br3
barrier: 16.7 ± 0.3 kcal/mol
reaction energy: -16.4 ± 0.4 kcal/mol

reactant: CN=[C:1]=[O:2].[BrH:3]
product: C/N=[C:1](/[OH:2])[Br:3]
bonds: broken Br3–H4; formed C1–Br3, O2–H4
barrier: 22.3 ± 0.4 kcal/mol
reaction energy: 1.5 ± 0.4 kcal/mol

reactant: O=C=[N:2][CH3:1].[BrH:3]
product: O=C=[NH:2].[CH3:1][Br:3]
bonds: broken C1–N2, Br3–H4; formed C1–Br3, N2–H4
barrier: 61.2 ± 0.4 kcal/mol
reaction energy: -3.8 ± 0.4 kcal/mol


reactant: C=CC[N:1]=[C:2]=O.[BrH:3]
product: C=CC[NH:1][C:2](=O)[Br:3]
bonds: broken Br3–H4; formed N1–H4, C2–Br3
barrier: 16.9 ± 0.5 kcal/mol
reaction energy: -16.5 ± 0.5 kcal/mol

reactant: C=CCN=[C:1]=[O:2].[BrH:3]
product: C=CC/N=[C:1](/[OH:2])[Br:3]
bonds: broken Br3–H4; formed C1–Br3, O2–H4
barrier: 23.0 ± 0.5 kcal/mol
reaction energy: 1.6 ± 0.6 kcal/mol

reactant: O=C=NC[CH:1]=[CH2:2].[BrH:3]
product: O=C=NC[CH:1]([CH3:2])[Br:3]
bonds: broken Br3–H4; formed C1–Br3, C2–H4
barrier: 32.3 ± 0.5 kcal/mol
reaction energy: -24.1 ± 0.5 kcal/mol

reactant: O=C=NC[CH:1]=[CH2:2].[BrH:3]
product: O=C=NC[CH2:1][CH2:2][Br:3]
bonds: broken Br3–H4; formed C1–H4, C2–Br3
barrier: 38.9 ± 0.5 kcal/mol
reaction energy: -22.4 ± 0.6 kcal/mol


reactant: NC(=O)C[N:1]=[C:2]=O.[BrH:3]
product: NC(=O)C[NH:1][C:2](=O)[Br:3]
bonds: broken Br3–H4; formed N1–H4, C2–Br3
barrier: 15.9 ± 0.6 kcal/mol
reaction energy: -17.2 ± 0.6 kcal/mol

reactant: NC(=O)CN=[C:1]=[O:2].[BrH:3]
product: NC(=O)C/N=[C:1](/[OH:2])[Br:3]
bonds: broken Br3–H4; formed C1–Br3, O2–H4
barrier: 22.5 ± 0.6 kcal/mol
reaction energy: 0.6 ± 0.6 kcal/mol


reactant: O=[C:2]=[N:1]Cc1ccccc1.[BrH:3]
product: O=[C:2]([NH:1]Cc1ccccc1)[Br:3]
bonds: broken Br3–H4; formed N1–H4, C2–Br3
barrier: 15.4 ± 0.8 kcal/mol
reaction energy: -17.0 ± 0.8 kcal/mol

reactant: [BrH:3].c1ccc(CN=[C:1]=[O:2])cc1
product: c1ccc(C/N=[C:1](/[OH:2])[Br:3])cc1
bonds: broken Br3–H4; formed C1–Br3, O2–H4
barrier: 21.7 ± 0.8 kcal/mol
reaction energy: 1.5 ± 0.8 kcal/mol

reactant: O=C=NC[c:1]1cc[cH:2]cc1.[BrH:3]
product: O=C=NC[C@@H:1]1C=C[C@@H:2]([Br:3])C=C1
bonds: broken Br3–H4; formed C1–H4, C2–Br3
barrier: 41.1 ± 0.9 kcal/mol
reaction energy: 13.8 ± 0.9 kcal/mol

reactant: O=C=NC[c:1]1cccc[cH:2]1.[BrH:3]
product: O=C=NC[C@@H:1]1C=CC=C[C@H:2]1[Br:3]
bonds: broken Br3–H4; formed C1–H4, C2–Br3
barrier: 44.7 ± 0.8 kcal/mol
reaction energy: 13.8 ± 0.8 kcal/mol

reactant: O=C=NCc1cc[cH:2][cH:1]c1.[BrH:3]
product: O=C=NCC1=C[CH2:1][CH:2]([Br:3])C=C1
bonds: broken Br3–H4; formed C1–H4, C2–Br3
barrier: 45.0 ± 0.9 kcal/mol
reaction energy: 12.0 ± 0.9 kcal/mol


reactant: O=[C:2]=[N:1]CS.[BrH:3]
product: O=[C:2]([NH:1]CS)[Br:3]
bonds: broken Br3–H4; formed N1–H4, C2–Br3
barrier: 18.1 ± 0.4 kcal/mol
reaction energy: -17.5 ± 0.5 kcal/mol


reactant: CN(C)C[N:1]=[C:2]=O.[BrH:3]
product: CN(C)C[NH:1][C:2](=O)[Br:3]
bonds: broken Br3–H4; formed N1–H4, C2–Br3
barrier: 16.7 ± 0.6 kcal/mol
reaction energy: -16.3 ± 0.6 kcal/mol

reactant: CN(C)CN=[C:1]=[O:2].[BrH:3]
product: CN(C)C/N=[C:1](/[OH:2])[Br:3]
bonds: broken Br3–H4; formed C1–Br3, O2–H4
barrier: 20.8 ± 0.6 kcal/mol
reaction energy: 2.7 ± 0.6 kcal/mol

reactant: CN(CN=C=O)[CH3:1].[BrH:2]
product: CN(CN=C=O)[CH2:1][Br:2].[H:3][H:4]
bonds: broken C1–H3, Br2–H4; formed C1–Br2, H3–H4
barrier: 45.6 ± 0.6 kcal/mol
reaction energy: 12.8 ± 0.6 kcal/mol


reactant: NC[N:1]=[C:2]=O.[ClH:3]
product: NC[NH:1][C:2](=O)[Cl:3]
bonds: broken Cl3–H4; formed N1–H4, C2–Cl3
barrier: 20.3 ± 0.4 kcal/mol
reaction energy: -15.8 ± 0.4 kcal/mol

reactant: NCN=[C:1]=[O:2].[ClH:3]
product: NC/N=[C:1](/[OH:2])[Cl:3]
bonds: broken Cl3–H4; formed C1–Cl3, O2–H4
barrier: 25.1 ± 0.4 kcal/mol
reaction energy: 3.3 ± 0.4 kcal/mol


reactant: O=[C:2]=[N:1]CCc1ccccc1.[ClH:3]
product: O=[C:2]([NH:1]CCc1ccccc1)[Cl:3]
bonds: broken Cl3–H4; formed N1–H4, C2–Cl3
barrier: 18.4 ± 0.8 kcal/mol
reaction energy: -14.8 ± 0.8 kcal/mol

reactant: [ClH:3].c1ccc(CCN=[C:1]=[O:2])cc1
product: c1ccc(CC/N=[C:1](/[OH:2])[Cl:3])cc1
bonds: broken Cl3–H4; formed C1–Cl3, O2–H4
barrier: 27.0 ± 0.8 kcal/mol
reaction energy: 3.2 ± 0.8 kcal/mol


reactant: CC[N:1]=[C:2]=O.[ClH:3]
product: CC[NH:1][C:2](=O)[Cl:3]
bonds: broken Cl3–H4; formed N1–H4, C2–Cl3
barrier: 20.8 ± 0.4 kcal/mol
reaction energy: -15.1 ± 0.4 kcal/mol

reactant: CCN=[C:1]=[O:2].[ClH:3]
product: CC/N=[C:1](/[OH:2])[Cl:3]
bonds: broken Cl3–H4; formed C1–Cl3, O2–H4
barrier: 26.7 ± 0.4 kcal/mol
reaction energy: 2.7 ± 0.4 kcal/mol

reactant: C[CH2:1][N:2]=C=O.[ClH:3]
product: C[CH2:1][Cl:3].O=C=[NH:2]
bonds: broken C1–N2, Cl3–H4; formed C1–Cl3, N2–H4
barrier: 62.8 ± 0.5 kcal/mol
reaction energy: -1.2 ± 0.4 kcal/mol